Computed reactions, easiest found (gas phase, no zero-point energy; reactants and products apart; from a machine-learned potential)

# Br.CN(C)/C=C/c1ccc(N)cc1

| product | barrier (kcal/mol) | reaction energy (kcal/mol) | kind |
|---|---|---|---|
| CN(C)C(Br)Cc1ccc(N)cc1 | 1.0 ± 0.9 | -20.7 ± 0.9 | addition |
| CN(C)/C=C/C1=CC=C(N)C(Br)C1 | 33.5 ± 1.0 | 6.4 ± 0.9 | addition |

# C=COC.COC(=O)C=C=O

| product | barrier (kcal/mol) | reaction energy (kcal/mol) | kind |
|---|---|---|---|
| COC1=CC(=O)C(OC)CO1 | 34.7 ± 0.5 | -13.5 ± 0.4 | [4+2] cycloaddition |
| C=COCO/C(=C\C=O)OC | 61.0 ± 0.4 | 10.3 ± 0.4 | addition |
| C=C(OC)O/C(=C\C=O)OC | 61.7 ± 0.5 | 7.1 ± 0.4 | addition |

# C=C(O)NC(C)COC

| product | barrier (kcal/mol) | reaction energy (kcal/mol) | kind |
|---|---|---|---|
| C=C([O-])[NH2+]C(C)COC | 40.0 ± 0.6 | 17.2 ± 0.6 | [1,3] hydrogen shift |
| C=C=O.COCC(C)N | 41.1 ± 0.6 | 17.2 ± 0.6 | loss of ketene |
| COCC(C)NC(C)=O | 43.9 ± 0.7 | -24.6 ± 0.6 | [1,3] hydrogen shift |
| C=CCOC.CC(=N)O | 53.3 ± 0.6 | 10.1 ± 0.6 |  |
| C/C=C\OC.CC(=N)O | 55.6 ± 0.6 | 5.3 ± 0.6 |  |
| C=C(N)O.C=CCOC | 79.2 ± 0.6 | 23.2 ± 0.6 |  |
| CC[C@@]1(O)N[C@H](C)CO1 | 84.7 ± 0.7 | -25.0 ± 0.6 |  |